Computed reactions, easiest found (gas phase, electronic energies; products apart; machine-learned potential)

C=CCC(C)=C=O
* C[C@@]12C[C@@H]1CC2=O, ΔE = 0.0 ± 0.3 kcal/mol, barrier 27.2 ± 0.3 kcal/mol
* C=CCOC#CC, ΔE = +38.2 ± 0.3 kcal/mol, barrier 56.7 ± 0.3 kcal/mol  ([3,3] sigmatropic shift)
* C=C1CCCC1=O, ΔE = -24.4 ± 0.3 kcal/mol, barrier 67.5 ± 2.0 kcal/mol
* C#C.C=C(C)C=O, ΔE = +33.5 ± 0.3 kcal/mol, barrier 77.6 ± 0.3 kcal/mol  (loss of acetylene)